Computed reactions and their energies (gas phase, electronic energies; products apart; closed-shell steps only; machine-learned potential, ±0.4 kcal/mol)

Reactions of C=C(CC)C(C)(O)CCC
1. CCCC(=O)C(C)(C)CC; ΔE = -14.7 kcal/mol
2. C=C(CC)C(=C)CCC.O; ΔE = 11.5 kcal/mol
3. C=CCC.CCCC(C)=O; ΔE = 9.8 kcal/mol
4. C.C=C(CC)C(=O)CCC; ΔE = 4.1 kcal/mol
5. C=C(CC)C(C)=O.CCC; ΔE = 6.2 kcal/mol